Computed barriers and reaction energies (gas phase, no zero-point energy; reactants and products apart; closed-shell steps only; machine-learned potential, ±0.7 kcal/mol)

C=C(C)/[CH:1]=[CH:2]/N(C)C.[NH3:3]>>C=C(C)[CH2:1][CH:2](N(C)C)[NH2:3]
broken N3–H4; formed C1–H4, C2–N3
reaction energy -7 kcal/mol; barrier 58 kcal/mol

CN(C)/C=C/[C:1](C)=[CH2:2].[NH3:3]>>CN(C)/C=C/[CH:1](C)[CH2:2][NH2:3]
broken N3–H4; formed C1–H4, C2–N3
reaction energy -9 kcal/mol; barrier 63 kcal/mol

CC(/C=[CH:1]/N(C)C)=[CH2:2].[NH3:3]>>CC(=C[CH:1](N(C)C)[NH2:3])[CH3:2]
broken N3–H4; formed C1–N3, C2–H4
reaction energy -9 kcal/mol; barrier 69 kcal/mol

---

CN(C)/C=C/C[C:1](O)=[O:2].[NH3:3]>>CN(C)/C=C/C[C:1](O)([OH:2])[NH2:3]
broken N3–H4; formed C1–N3, O2–H4
reaction energy 1 kcal/mol; barrier 37 kcal/mol

CN(C)/C=C/C[C:1](=O)[OH:2].[NH3:3]>>CN(C)/C=C/C[C:1](=O)[NH2:3].[OH2:2]
broken C1–O2, N3–H4; formed C1–N3, O2–H4
reaction energy -2 kcal/mol; barrier 42 kcal/mol

C[N:2](C)/C=[CH:1]/CC(=O)O.[NH3:3]>>C[NH+:2](C)[CH-][CH:1](CC(=O)O)[NH2:3]
broken N3–H4; formed C1–N3, N2–H4
reaction energy 38 kcal/mol; barrier 54 kcal/mol

CN(C)/[CH:2]=[CH:1]/CC(=O)O.[NH3:3]>>CN(C)[CH:2]([CH2:1]CC(=O)O)[NH2:3]
broken N3–H4; formed C1–H4, C2–N3
reaction energy -13 kcal/mol; barrier 54 kcal/mol

CN(C)/C=C/[CH2:1][C:2](=O)O.[NH3:3]>>CN(C)/C=C/[CH3:1].O=[C:2](O)[NH2:3]
broken C1–C2, N3–H4; formed C1–H4, C2–N3
reaction energy -6 kcal/mol; barrier 78 kcal/mol

---

CN(C)[CH:2]=[CH2:1].c1cc[cH:4]c([NH2:3])c1>>CN(C)[C@@H:2]([CH3:1])[C@@H:4]1C=CC=CC1=[NH:3]
broken N3–H5; formed C1–H5, C2–C4
reaction energy 8 kcal/mol; barrier 32 kcal/mol

CN(C)[CH:2]=[CH2:1].N[c:3]1cc[cH:4]cc1>>CN(C)[C@H:2]1[CH2:1][C@H:4]2C=C[C@:3]1(N)C=C2
formed C1–C4, C2–C3
reaction energy 12 kcal/mol; barrier 40 kcal/mol

C=[CH:1]N(C)C.Nc1c[cH:2]cc[cH:3]1>>C=[C:1](N(C)C)[CH:2]1C=C[CH2:3]C(N)=C1
broken C1–H4; formed C1–C2, H4–C3
reaction energy 12 kcal/mol; barrier 69 kcal/mol

---

CN(C)/[CH:2]=[CH:1]\F.c1ccc([NH2:3])cc1>>CN(C)[CH:2]([CH2:1]F)[NH:3]c1ccccc1
broken N3–H4; formed C1–H4, C2–N3
reaction energy -19 kcal/mol; barrier 49 kcal/mol

CN(C)/[CH:1]=C\F.N[c:2]1cc[cH:3]cc1>>CN(C)/[C:1](=C\F)[C@H:3]1C=C[C@H:2](N)C=C1
broken C1–H4; formed C1–C3, H4–C2
reaction energy 18 kcal/mol; barrier 67 kcal/mol